Loss of isocyanic acid, calculated reaction energy and barrier (gas phase, electronic energies; products apart; closed-shell steps only; from a machine-learned potential, ±0.6 kcal/mol)

(reaction energy, barrier; kcal/mol)
C=C(C)C(C)C(N)=O | CC=C(C)C.N=C=O | 16.2 | 55.1
C=C(F)C(C)(Cl)OC=N | C/C(F)=C(\C)Cl.N=C=O | -13.5 | 51.9
C=COC(=O)CC(N)=O | C=COC(C)=O.N=C=O | 15.1 | 85.8
C=C(C)C(C)C(N)=O | C=C(C)CC.N=C=O | 17.2 | 85.8